Computed reactions and their energies (gas phase, no zero-point energy; reactants and products apart; closed-shell steps only; from a machine-learned potential, ±3 kJ/mol)

CN(/C=C/C1CCC1)CC(=O)O

| product | reaction energy (kJ/mol) | kind |
|---|---|---|
| CN1CC(=O)OC(C2CCC2)C1 | -18 |  |
| CN(C=C=O)/C=C/C1CCC1.O | +178 | loss of water |

* * *

C/C=C(\Cl)C(Cl)=C=O

| product | reaction energy (kJ/mol) | kind |
|---|---|---|
| CC1C(=O)C(Cl)=C1Cl | -26 | ring closure (ring of 4) |
| CC=C=C(Cl)C(=O)Cl | -1 | [1,3] shift of a group |
| C[C@H]1[C@@]2(Cl)C(=O)[C@@]12Cl | +92 |  |
| C=CC1(Cl)C(O)=C1Cl | +150 |  |

* * *

CN(/C=C\S)Cc1ccc(F)cc1

| product | reaction energy (kJ/mol) | kind |
|---|---|---|
| C.Fc1ccc(C/N=C/C=S)cc1 | +34 | loss of methane |
| C=C1C=CC(F)=CC1.C=N/C=C\S | +180 |  |

* * *

C1OC2=C1C[SiH2]O2

| product | reaction energy (kJ/mol) | kind |
|---|---|---|
| C=C1C[SiH2]OC1=O | -229 | ring opening |
| O=C1OCC12C[SiH2]2 | +22 | [1,3] shift of a group |
| C1OC2=[O+][SiH-]CC12 | +73 | hydrogen shift |

* * *

C1N=C2[SiH2]C12.NC(O)C1=CNO1

| product | reaction energy (kJ/mol) | kind |
|---|---|---|
| O[C@H](N[SiH2][C@@H]1C=NC1)C1=CNO1 | -356 |  |

* * *

CN(/C=C/CC(=O)O)C[SiH3]

| product | reaction energy (kJ/mol) | kind |
|---|---|---|
| C=CCN(C)C[SiH3].O=C=O | +1 | loss of carbon dioxide |
| C[NH+](/C=C/CC(=O)O)C[SiH2-] | +204 | [1,3] hydrogen shift |
| C/C=C/N(C)C[SiH3].O=C=O | -21 | loss of carbon dioxide |